Dissociation: 6 computed examples (gas phase, electronic energies; products in contact)

reaction energy in eV
C=CONC#CSC=O → C=C[O-].N=C=C=[S+]C=O: 0.34 ± 0.09
N[C@]1(Br)[C@@H]2[C@@H](O)[C@@H]21 → [Br-].[NH2+]=C1[C@@H]2[C@@H](O)[C@H]12: 0.72 ± 0.02
CONSC(C)(C)Br → CON[S+]=C(C)C.[Br-]: 1.25 ± 0.03
CNC(C)(Cl)CCBr → C/[NH+]=C(\C)CCBr.[Cl-]: 0.25 ± 0.02
CNC(C)(Cl)CCBr → C/[NH+]=C(/C)CCBr.[Cl-]: 0.28 ± 0.02
C#CC(=C=S)ONC → C#CC#C[S-].C[NH+]=O: 0.83 ± 0.02